Calculated reactions, lowest barriers found (gas phase, no zero-point energy; relative to separate molecules; products apart, ions in contact; machine-learned potential)

reactant: C/C(C=O)=C/N.C=CN1NC1S
product: C[C@@]1(C=O)CC=N[C@@H](S)N[C@@H]1N
barrier: 123 ± 9 kJ/mol
reaction energy: -230 ± 4 kJ/mol

reactant: C/C(C=O)=C/N.C=CN1NC1S
product: C/C(C=O)=C/NCCN1NC1S
barrier: 292 ± 4 kJ/mol
reaction energy: -76 ± 4 kJ/mol

* * *

reactant: FON=C=NCP
product: C=P.N#C[NH+]=O.[F-]
barrier: 141 ± 2 kJ/mol
reaction energy: +15 ± 2 kJ/mol

* * *

reactant: O=C1CC=C1C1CO1
product: O=CCC1=CCC1=O
barrier: 213 ± 9 kJ/mol
reaction energy: -94 ± 1 kJ/mol

reactant: O=C1CC=C1C1CO1
product: CC(=O)C1=CCC1=O
barrier: 263 ± 9 kJ/mol
reaction energy: -120 ± 1 kJ/mol

reactant: O=C1CC=C1C1CO1
product: O=C1CC=C=CCO1
barrier: 305 ± 2 kJ/mol
reaction energy: -33 ± 1 kJ/mol

reactant: O=C1CC=C1C1CO1
product: O=C1C=C/C1=C/CO
barrier: 305 ± 1 kJ/mol
reaction energy: -49 ± 1 kJ/mol

reactant: O=C1CC=C1C1CO1
product: O[C@@]12C[C@@H]1/C2=C1/CO1
barrier: 321 ± 1 kJ/mol
reaction energy: +235 ± 1 kJ/mol

reactant: O=C1CC=C1C1CO1
product: OC1=CC=C1C1CO1
barrier: 394 ± 2 kJ/mol
reaction energy: +204 ± 1 kJ/mol

* * *

reactant: N#CC#CP(F)OC1=CC1
product: N#CC(=C=PF)C1CC1=O
barrier: 114 ± 3 kJ/mol
reaction energy: -50 ± 3 kJ/mol

reactant: N#CC#CP(F)OC1=CC1
product: N#CC1=P(F)=C1.O=C1C=C1
barrier: 241 ± 3 kJ/mol
reaction energy: +51 ± 3 kJ/mol